Calculated reaction path (gas phase, electronic energies; ±0.3 kcal/mol)

CC=C=C(CC)OC → C=O.CCC#CCC (loss of formaldehyde)

Start (Å)
C -2.355 -2.055 -0.336
C -0.897 -1.783 -0.577
C -0.283 -0.680 -0.222
C 0.308 0.419 0.194
C 0.956 0.574 1.535
C 2.456 0.828 1.427
O 0.419 1.561 -0.553
C -0.173 1.495 -1.835
H -2.483 -2.933 0.297
H -2.869 -2.257 -1.277
H -2.831 -1.205 0.146
H -0.333 -2.563 -1.081
H 0.476 1.412 2.046
H 0.760 -0.325 2.117
H 2.653 1.721 0.839
H 2.894 0.964 2.415
H 2.953 -0.014 0.946
H -1.241 1.285 -1.756
H -0.018 2.465 -2.295
H 0.295 0.716 -2.438

Saddle point (Å), 51.0 kcal/mol above the start
C -2.206 -1.723 -1.025
C -0.730 -1.386 -1.012
C -0.099 -1.074 0.184
C 0.355 -0.058 0.765
C 1.028 0.574 1.906
C 2.463 0.983 1.585
O 0.103 1.386 -0.345
C -0.417 1.160 -1.507
H -2.359 -2.747 -0.691
H -2.611 -1.630 -2.031
H -2.751 -1.060 -0.357
H -0.138 -1.941 -1.736
H 0.448 1.448 2.200
H 1.009 -0.131 2.737
H 2.474 1.680 0.750
H 2.922 1.464 2.447
H 3.059 0.113 1.318
H -1.442 1.507 -1.672
H 0.246 1.217 -2.375
H -0.667 -0.159 -1.550

Product (Å), 8.3 kcal/mol from the start
C -2.263 -1.973 -1.087
C -0.881 -1.431 -1.447
C -0.206 -0.816 -0.303
C 0.320 -0.310 0.660
C 1.000 0.331 1.786
C 2.458 0.653 1.472
O 0.308 3.034 0.021
C -0.146 2.313 -0.832
H -2.186 -2.730 -0.310
H -2.736 -2.420 -1.959
H -2.903 -1.174 -0.717
H -0.256 -2.234 -1.840
H 0.470 1.251 2.039
H 0.938 -0.323 2.657
H 2.520 1.352 0.640
H 2.940 1.108 2.336
H 3.006 -0.250 1.207
H -1.218 2.070 -0.873
H 0.489 1.866 -1.610
H -0.971 -0.693 -2.248

Changing bonds at start, saddle and product (Å; atoms numbered as listed): C4-O7 1.37, 1.84, 3.40; C8-H20 1.09, 1.34, 3.42; C2-H20 3.34, 1.34, 1.09